Easiest reactions found, calculated (gas phase, no zero-point energy; reactants and products apart; closed-shell steps only; from a machine-learned potential)

reactant: C=C1CCC(=O)C(N)(O)N1
product: CC(=N)CCC(=O)C(=N)O
barrier: 1.70 ± 0.03 eV
reaction energy: 0.05 ± 0.03 eV

reactant: C=C1CCC(=O)C(N)(O)N1
product: C=C1CCC(=O)C(=N)N1.O
barrier: 1.93 ± 0.03 eV
reaction energy: 0.28 ± 0.03 eV

reactant: C=C1CCC(=O)C(N)(O)N1
product: C=C1CCC(=O)C(N)=N1.O
barrier: 2.05 ± 0.03 eV
reaction energy: 0.16 ± 0.03 eV

reactant: C=C1CCC(=O)C(N)(O)N1
product: N=C1CC/C(=C(\N)O)OC1
barrier: 2.17 ± 0.03 eV
reaction energy: 0.83 ± 0.03 eV

reactant: C=C1CCC(=O)C(N)(O)N1
product: C=C1CC[C@]2(O)N[C@]2(O)N1
barrier: 2.72 ± 0.03 eV
reaction energy: 1.03 ± 0.03 eV

---

reactant: C[C@H](CN)[Si@](C)(Cl)N=C=O
product: C[C@@H]1CNC(=O)N[Si@@]1(C)Cl
barrier: 2.54 ± 0.03 eV
reaction energy: -0.44 ± 0.03 eV

reactant: C[C@H](CN)[Si@](C)(Cl)N=C=O
product: C=C(C)[Si](C)(Cl)N=C=O.N
barrier: 2.69 ± 0.03 eV
reaction energy: 0.59 ± 0.03 eV

reactant: C[C@H](CN)[Si@](C)(Cl)N=C=O
product: C[C@@H]1[C@@H](N)C(=O)N[Si@@]1(C)Cl
barrier: 4.29 ± 0.03 eV
reaction energy: -0.08 ± 0.03 eV

reactant: C[C@H](CN)[Si@](C)(Cl)N=C=O
product: C[C@@H]1[C@H](N)C(=O)N[Si@@]1(C)Cl
barrier: 4.42 ± 0.03 eV
reaction energy: -0.07 ± 0.03 eV

---

reactant: CCC1=C(C)N(C)COC1
product: C=C(CC)/C(C)=N/C.C=O
barrier: 1.55 ± 0.03 eV
reaction energy: 0.95 ± 0.03 eV

reactant: CCC1=C(C)N(C)COC1
product: [CH2-]C1=C(CC)COC[NH+]1C
barrier: 3.21 ± 0.03 eV
reaction energy: 2.40 ± 0.03 eV

reactant: CCC1=C(C)N(C)COC1
product: C.C=C1COCN(C)C1=C
barrier: 3.38 ± 0.09 eV
reaction energy: 0.87 ± 0.03 eV

reactant: CCC1=C(C)N(C)COC1
product: CCC(=C/OC)/C(C)=N/C
barrier: 3.89 ± 0.09 eV
reaction energy: 0.48 ± 0.03 eV

---

reactant: C=CC(O)(C#CS)NC
product: CN[C@]1(O)C(=C=S)[C@@H]1C
barrier: 1.48 ± 0.03 eV
reaction energy: -0.19 ± 0.03 eV

reactant: C=CC(O)(C#CS)NC
product: C=CC(=O)C#CS.CN
barrier: 1.58 ± 0.03 eV
reaction energy: 0.26 ± 0.03 eV

reactant: C=CC(O)(C#CS)NC
product: C#CS.C=CC(=O)NC
barrier: 1.97 ± 0.03 eV
reaction energy: -0.27 ± 0.03 eV

reactant: C=CC(O)(C#CS)NC
product: C=C/C(C#CS)=N/C.O
barrier: 2.00 ± 0.03 eV
reaction energy: 0.17 ± 0.03 eV

reactant: C=CC(O)(C#CS)NC
product: C=CC(O)(C=C=S)NC
barrier: 2.01 ± 0.03 eV
reaction energy: -0.67 ± 0.03 eV

---

reactant: C=C1OP1.N=CSN=C=O
product: C=C1OP1N(C=O)SC=N
barrier: 1.24 ± 0.03 eV
reaction energy: -1.20 ± 0.03 eV

reactant: C=C1OP1.N=CSN=C=O
product: C=C1OP1O/C=N\SC=N
barrier: 1.52 ± 0.03 eV
reaction energy: -1.07 ± 0.03 eV

reactant: C=C1OP1.N=CSN=C=O
product: N=CS/N=C(\O)CC1=PO1
barrier: 1.52 ± 0.03 eV
reaction energy: -0.10 ± 0.03 eV

reactant: C=C1OP1.N=CSN=C=O
product: N=CSN1[C]OPC(=O)C1
barrier: 1.96 ± 0.03 eV
reaction energy: 0.01 ± 0.03 eV

reactant: C=C1OP1.N=CSN=C=O
product: N=CSNC(=O)CC1=PO1
barrier: 2.23 ± 0.03 eV
reaction energy: -0.40 ± 0.03 eV

---

reactant: C[C@H]1O[C@]1(C)C=O
product: CC(=O)C(C)C=O
barrier: 2.47 ± 0.09 eV
reaction energy: -0.92 ± 0.01 eV

reactant: C[C@H]1O[C@]1(C)C=O
product: C=CC(C)(O)C=O
barrier: 2.78 ± 0.01 eV
reaction energy: -0.35 ± 0.01 eV